Calculated relative energies of isomers, kJ/mol (gas phase, electronic energies; best shapes found; machine-learned potential, ±2 kJ/mol)

| isomer | energy |
|---|---|
| CCN1CCC=C1C | 0 |
| CCN1CC=C(C)C1 | 21 |
| C/C=N/C[C@H]1C[C@@H]1C | 70 |
| C=C1C(C)CN1CC | 77 |
| CCN1C[C@H]2C[C@]21C | 138 |

| isomer | energy |
|---|---|
| CC(=N)/C=C(/Cl)CF | 0 |
| C/C=N\C=C(\Cl)CF | 28 |
| C=CC(N)/C(Cl)=C/F | 51 |
| C[C@H]1N[C@@H]1/C(Cl)=C/F | 75 |
| C/C=[NH+]\[CH-]/C(Cl)=C/F | 146 |
| C/C=[NH+]/[CH-]/C(Cl)=C/F | 151 |
| C[C@@]12N[C@@H]1[C@]2(Cl)CF | 171 |

| isomer | energy |
|---|---|
| CCC(=S)CSN | 0 |
| C/C=C(\S)CSN | 18 |
| CC/C(S)=C\SN | 19 |
| C/C=C(/S)CSN | 24 |
| NSCC1(S)CC1 | 57 |

| isomer | energy |
|---|---|
| COC/[O+]=C(\C)COC | 0 |
| C=[O+]COC(C)COC | 49 |
| COC[C]OC[O+](C)C | 335 |